[1,3] hydrogen shift: 15 computed examples (gas phase, no zero-point energy; closed-shell steps only)

(barrier, reaction energy; kcal/mol)
CC(S)N=O>>CC([S-])[NH+]=O  25.3 ± 0.3  13.7 ± 0.4
C/C=N/C1=N[C@H](S)[C@]1(C)ON>>C/C=N/C1=[NH+][C@H]([S-])[C@]1(C)ON  37.8 ± 0.8  15.4 ± 0.8
CN(C)CC(N=O)P(C)C>>CN(C)C/C(=N\O)P(C)C  41.9 ± 0.7  -16.3 ± 0.7
NC(=O)CBC1CCC1>>N/C(O)=C/BC1CCC1  47.6 ± 0.6  6.8 ± 0.6
N/C=N/CC(F)C(=O)F>>N=CNCC(F)C(=O)F  48.3 ± 0.6  0.9 ± 0.6
N/C(Br)=C1/NC(F)C=C1S>>N/C(Br)=C1/NC(F)CC1=S  52.6 ± 0.7  -13.5 ± 0.7
N=C([O-])CC1CCC1>>N/C([O-])=C/C1CCC1  54.9 ± 0.6  12.4 ± 0.6
COC(CF)N=O>>CO/C(CF)=N/O  62.5 ± 0.5  -20.6 ± 0.5
C=CC(C)N=O>>C=C/C(C)=N/O  62.9 ± 0.4  -21.3 ± 0.4
BCCC(C)=O>>BCCC(=C)O  69.3 ± 0.4  11.6 ± 0.4
CC(=O)CC(CC(N)=O)N=O>>C=C(O)CC(CC(N)=O)N=O  70.8 ± 0.8  12.7 ± 0.8
CNCCC(=O)C1CC1>>CNCCC(O)=C1CC1  75.1 ± 0.6  24.6 ± 0.6
CSCC(N=O)OC(C)=O>>C=C(O)OC(CSC)N=O  76.9 ± 0.7  27.1 ± 0.7
O=C1SCCC1CF>>OC1=C(CF)CCS1  77.2 ± 0.6  18.8 ± 0.6
CC(=O)CCBc1ccc(N)cc1>>CC(=O)CCBC1=CCC(=N)C=C1  83.0 ± 0.9  31.2 ± 0.9